Calculated reactions, lowest barriers found (electronic energies, gas phase; reactants and products apart; from a machine-learned potential)

reactant: C/C=C(\Br)CF.C=CC(S)CS
product: C[C@@H](C/C=C(\S)CS)[C@@H](Br)CF
reaction energy: -1.18 ± 0.04 eV
barrier: 1.66 ± 0.04 eV

reactant: C/C=C(\Br)CF.C=CC(S)CS
product: C[C@H]([C@H](C)/C(Br)=C/F)[C@@H](S)CS
reaction energy: -0.98 ± 0.04 eV
barrier: 1.77 ± 0.04 eV

reactant: C/C=C(\Br)CF.C=CC(S)CS
product: C=C[C@@](Br)(CF)[C@@H](C)[C@@H](S)CS
reaction energy: -0.78 ± 0.04 eV
barrier: 1.86 ± 0.04 eV

reactant: C/C=C(\Br)CF.C=CC(S)CS
product: C=C[C@@H](S)CS[C@H](C)[C@@H](Br)CF
reaction energy: -0.92 ± 0.04 eV
barrier: 2.24 ± 0.04 eV

reactant: C/C=C(\Br)CF.C=CC(S)CS
product: C[C@@H]([C@@H](S)CS)[C@@H](C)/C(Br)=C\F
reaction energy: -0.86 ± 0.04 eV
barrier: 2.44 ± 0.09 eV

reactant: C/C=C(\Br)CF.C=CC(S)CS
product: C=CC(Br)CF.C=CC(S)CS
reaction energy: 0.07 ± 0.04 eV
barrier: 3.29 ± 0.04 eV